Computed reactions, easiest found (electronic energies, gas phase; products apart; closed-shell steps only)

reaction, reaction energy, barrier (kJ/mol)
CC1SCOC1=S -> C/C=C1/OCSS1 | 38 ± 2 | 249 ± 9
CC1SCOC1=S -> CC1=C(S)OCS1 | 45 ± 2 | 263 ± 2
CC1SCOC1=S -> C=O.CC1SC1=S | 156 ± 2 | 264 ± 2
CC1SCOC1=S -> CCC(=S)OC=S | 46 ± 2 | 292 ± 9
CC1SCOC1=S -> CC(C=S)SC=O | 26 ± 2 | 309 ± 2
CC1SCOC1=S -> C=[O+]C(=S)C(C)[S-] | 286 ± 9 | 328 ± 9
C=CC(C)NCSC -> C=CC(C)N=C.CS | 75 ± 2 | 203 ± 2
C=CC(C)NCSC -> C/C=C\C.CSC=N | 27 ± 2 | 237 ± 2
C=CC(C)NCSC -> C=[C-]C(C)[NH2+]CSC | 283 ± 2 | 288 ± 2
C=CC(C)NCSC -> CSCN1[C@H](C)[C@@H]1C | 18 ± 2 | 297 ± 2
C=CC(C)NCSC -> C/C=N/CSC.C=C | 71 ± 2 | 299 ± 9